Loss of methylamine, calculated (gas phase, no zero-point energy; products apart, ions in contact; closed-shell steps only; machine-learned potential, ±0.5 kcal/mol)

reaction energy in kcal/mol
C=C1OCNC1(C)NC | C=C1OCN=C1C.CN | +6.2
CNC(N)CON | CN.N=CCON | +19.8
CC(C)([OH2+])CN | CC(C)=[OH+].CN | -1.7
CCSC(N)(CC)OC | CCSC(=O)CC.CN | -3.3
CNC(CN)OC | CN.CO/C=C/N | +22.5